Easiest reactions found, calculated (electronic energies, gas phase; reactants and products apart; closed-shell steps only; machine-learned potential)

S=C1[C@H]2C[C@@H]1PCS2

| product | reaction energy (kJ/mol) | barrier (kJ/mol) |
|---|---|---|
| S=CC1CC=PCS1 | -11 ± 2 | 173 ± 9 |
| S[C@@]12[C@H]3C[C@@H]1P2CS3 | -7 ± 2 | 201 ± 2 |
| S=C1C2CCP1CS2 | -94 ± 2 | 237 ± 2 |
| [S-]C12C3CC1P2C[SH+]3 | 213 ± 2 | 251 ± 3 |
| SC1=C2CC1SCP2 | 128 ± 2 | 295 ± 2 |
| SC1=C2CC1PCS2 | 129 ± 2 | 311 ± 2 |

* * *

C=CC(C)(F)O/C=C\C

| product | reaction energy (kJ/mol) | barrier (kJ/mol) |
|---|---|---|
| C/C(F)=C\CC(C)C=O | -48 ± 3 | 139 ± 3 |
| C=CC(=C)F.CCC=O | 47 ± 3 | 210 ± 3 |
| C=CC(=C)O/C=C\C.F | 64 ± 3 | 216 ± 3 |
| C/C=C(/C)F.CC=C=O | 43 ± 3 | 223 ± 3 |
| C=C=C(C)O/C=C\C.F | 129 ± 3 | 268 ± 3 |

* * *

C/C(N)=C(/O)C(C)F

| product | reaction energy (kJ/mol) | barrier (kJ/mol) |
|---|---|---|
| C/C=C(\[O-])C(C)=[NH2+].F | 89 ± 2 | 132 ± 2 |
| C=C(N)/C(O)=C/C.F | 51 ± 2 | 163 ± 2 |
| CC(N)=C=C(C)F.O | 123 ± 2 | 361 ± 2 |

* * *

CC(C)=C=NN.C[SiH2]/C=C/O

| product | reaction energy (kJ/mol) | barrier (kJ/mol) |
|---|---|---|
| C[SiH2]C(C=O)C(NN)=C(C)C | -131 ± 3 | 116 ± 3 |
| C[SiH2]C(C=O)C(C)(C)/C=N\N | -145 ± 3 | 145 ± 3 |

* * *

CNC1=CCC1.C[C-]1C2O[S+]12

| product | reaction energy (kJ/mol) | barrier (kJ/mol) |
|---|---|---|
| C/N=C1\CC[C@H]1[C@@H]1OS[C@H]1C | -130 ± 3 | 129 ± 3 |
| CN[C-]1CCC1C1(C)C2O[S+]21 | 143 ± 9 | 145 ± 3 |
| CNC1=CC[C@H]1[C@@]1(C)COS1 | -106 ± 3 | 154 ± 4 |
| C/N=C1/CC[C@H]1[C@]1(C)COS1 | -116 ± 3 | 160 ± 3 |
| CN[C@]1([C@@]2(C)COS2)C=CC1 | -61 ± 3 | 198 ± 3 |

* * *

CC(C)(O)/N=C/C=N/O

| product | reaction energy (kJ/mol) | barrier (kJ/mol) |
|---|---|---|
| C=C(C)/N=C/C=N/O.O | 70 ± 3 | 266 ± 3 |
| CC(C)(O)/N=C/C#N.O | -104 ± 3 | 274 ± 3 |
| CC(C)(O)/N=C/CN=O | 81 ± 3 | 321 ± 3 |
| C.CC(=O)/N=C/C=N/O | 27 ± 3 | 357 ± 3 |

* * *

C#CSC(F)=S.CONCCF

| product | reaction energy (kJ/mol) | barrier (kJ/mol) |
|---|---|---|
| CONCC/C(=C\F)SC(F)=S | -173 ± 4 | 291 ± 4 |

* * *

C=C(CO)CCS

| product | reaction energy (kJ/mol) | barrier (kJ/mol) |
|---|---|---|
| CC1(CO)CCS1 | -31 ± 2 | 214 ± 9 |
| OCC1CCSC1 | -75 ± 2 | 261 ± 9 |
| C=CC(=C)CO.S | 74 ± 2 | 316 ± 2 |
| C=C(C)CO.C=S | 108 ± 2 | 351 ± 2 |